Isomers by computed energy, kJ/mol (gas phase, no zero-point energy; best shapes found; machine-learned potential, ±3 kJ/mol)

isomer,energy
CN[C@@H]1CC[C@H](N)[C@@H]1S,0
CC[C@H](N)[C@H](S)/C=N\C,52
CNC(CS)CCC=N,52
CNCCCC(N)C=S,71
CNC(C=S)CCCN,72

isomer,energy
C=NC1OC(C)=C(F)B1C,0
C=[N+]=C=[B-](C)C(F)C(C)=O,59
C[B-]1=C(F)C2(C)CN=C[O+]12,114
[CH]NC1[O+]=C(C)C(F)=[B-]1C,160
C=[NH+]C1OC(C)=C(F)[B-]1=C,187